Lowest calculated barriers found (gas phase, electronic energies; reactants and products apart; closed-shell steps only; ±0.6 kcal/mol)

Reactant: BC/C(N)=C(\C)[SiH2]O
Product: [BH3-]CC(=[NH2+])C(=C)[SiH2]O
Barrier: 34.3 kcal/mol
Reaction energy: +17.8 kcal/mol

Reactant: BC/C(N)=C(\C)[SiH2]O
Product: BCC(=N)C(C)[SiH2]O
Barrier: 46.3 kcal/mol
Reaction energy: -3.9 kcal/mol

Reactant: BC/C(N)=C(\C)[SiH2]O
Product: BC.CC(=C=N)[SiH2]O
Barrier: 79.2 kcal/mol
Reaction energy: +24.5 kcal/mol

* * *

Reactant: N=C(CN)/N=C/[C@@H]1[SiH2][C@@H]1C=S
Product: N=C(CN)N[C@H]1[C@H]2[C@@H](C=S)[Si@H]21
Barrier: 35.5 kcal/mol
Reaction energy: +3.2 kcal/mol

* * *

Reactant: CC1(F)CNOC(=O)O1
Product: CC(=O)CNOC(=O)F
Barrier: 54.5 kcal/mol
Reaction energy: +3.9 kcal/mol

Reactant: CC1(F)CNOC(=O)O1
Product: C=C1CNOC(=O)O1.F
Barrier: 56.1 kcal/mol
Reaction energy: +22.3 kcal/mol

Reactant: CC1(F)CNOC(=O)O1
Product: C[C@@]1(F)O[C@@H]1N.O=C=O
Barrier: 61.9 kcal/mol
Reaction energy: -28.6 kcal/mol

Reactant: CC1(F)CNOC(=O)O1
Product: CC1=CNOC(=O)O1.F
Barrier: 63.4 kcal/mol
Reaction energy: +19.3 kcal/mol

Reactant: CC1(F)CNOC(=O)O1
Product: CC(F)(C=N)OC(=O)O
Barrier: 63.9 kcal/mol
Reaction energy: -33.1 kcal/mol

Reactant: CC1(F)CNOC(=O)O1
Product: C=C(F)CNOC(=O)O
Barrier: 67.6 kcal/mol
Reaction energy: +13.4 kcal/mol

Reactant: CC1(F)CNOC(=O)O1
Product: C[C@@]1(F)CN2O[C@@]2(O)O1
Barrier: 74.2 kcal/mol
Reaction energy: +16.7 kcal/mol

* * *

Reactant: CCSC(O)F.N#CCCP
Product: CCSC(F)OPCCC#N.[H][H]
Barrier: 69.0 kcal/mol
Reaction energy: +5.1 kcal/mol

Reactant: CCSC(O)F.N#CCCP
Product: CCSC(O)F.N=C=CCP
Barrier: 72.4 kcal/mol
Reaction energy: +26.8 kcal/mol

* * *

Reactant: C[BH2-][NH2+]C(C)=O
Product: CBN.CC=O
Barrier: 22.8 kcal/mol
Reaction energy: -12.1 kcal/mol

Reactant: C[BH2-][NH2+]C(C)=O
Product: CBNC(C)=O.[H][H]
Barrier: 30.2 kcal/mol
Reaction energy: -11.7 kcal/mol

Reactant: C[BH2-][NH2+]C(C)=O
Product: C[BH2-]/[NH+]=C(/C)O
Barrier: 48.6 kcal/mol
Reaction energy: -6.6 kcal/mol

* * *

Reactant: C/N=C(\C)OP(C)S
Product: C/[NH+]=C(\C)OP(C)[S-]
Barrier: 9.4 kcal/mol
Reaction energy: +1.8 kcal/mol

Reactant: C/N=C(\C)OP(C)S
Product: C=PS.CNC(C)=O
Barrier: 39.3 kcal/mol
Reaction energy: +22.5 kcal/mol

Reactant: C/N=C(\C)OP(C)S
Product: C/N=C(\C)O.CP=S
Barrier: 42.0 kcal/mol
Reaction energy: +27.1 kcal/mol

Reactant: C/N=C(\C)OP(C)S
Product: C/N=C(\C)O.C=PS
Barrier: 69.5 kcal/mol
Reaction energy: +35.7 kcal/mol